Computed reactions, easiest found (gas phase, electronic energies; products apart; machine-learned potential)

reaction, barrier, reaction energy (kcal/mol)
COC#CC(C)N>>COC1=[C-]C(C)[NH2+]1,47.2 ± 0.5,42.1 ± 0.5
COC#CC(C)N>>CC(=C=O)C(C)N,54.4 ± 2.1,-41.2 ± 0.5
COC#CC(C)N>>C=[O+]/[C-]=C/C(C)N,65.5 ± 0.5,42.0 ± 0.5
COC#CC(C)N>>C=CC#COC.N,72.4 ± 0.5,14.1 ± 0.5
COC#CC(C)N>>COC=C=C(C)N,72.8 ± 0.5,-14.7 ± 0.5
COC#CC(C)N>>C#COC.CC=N,73.8 ± 0.5,19.9 ± 0.5
COC#CC(C)N>>CO/C=C1/NC1C,83.4 ± 2.1,-1.3 ± 0.5
C=C=c1ocnc1=C>>C#Cc1ocnc1C,40.5 ± 0.6,-13.8 ± 0.6
C=C=c1ocnc1=C>>C=C1CC2=C1OC=N2,46.0 ± 0.6,10.1 ± 0.6